Computed reactions and barriers (gas phase, electronic energies; reactants and products apart; closed-shell steps only; ±3 kJ/mol)

ClCC1=[N:1][NH:2]1.N/[CH:3]=[C:4](/F)P1NO1 → N[C@H:3]([N:1]1C(CCl)=[N:2]1)[C@@H:4](F)P1NO1 (addition): broken N2–H5; formed N1–C3, H5–C4; activation energy 116 kJ/mol, ΔE = -83 kJ/mol

ClC[C:1]1=[N:2]N1.F/[C:4](=C/[NH2:3])P1NO1 → F[C@@:4](C=[NH:3])(P1NO1)[N:2]1N[C@@H:1]1CCl (addition): broken N3–H5; formed C1–H5, N2–C4; activation energy 147 kJ/mol, ΔE = -128 kJ/mol

C[N:1]1OC(=O)C[CH:2]1[OH:3] → C[NH:1]OC(=O)C[CH:2]=[O:3] (rearrangement): broken N1–C2, O3–H4; formed N1–H4; activation energy 167 kJ/mol, ΔE = +39 kJ/mol

OC1CC(=[O:4])[O:3][N:2]1[CH3:1] → OC(CC(=[O:3])[OH:4])[N:2]=[CH2:1] (rearrangement): broken C1–H5, N2–O3; formed O4–H5; activation energy 223 kJ/mol, ΔE = -126 kJ/mol

CN1OC(=O)[CH2:1][CH:2]1[OH:3] → Cn1oc(=O)[cH:1][cH:2]1.[OH2:3] (loss of water): broken C1–H4, C2–O3; formed O3–H4; activation energy 253 kJ/mol, ΔE = +31 kJ/mol

CN1[O:1][C:2](=O)[CH2:3][CH:4]1O → C/[N+]([O-:1])=[CH:4]/O.O=[C:2]=[CH2:3] (retro-[3+2] cycloaddition): broken O1–C2, C3–C4; activation energy 254 kJ/mol, ΔE = +175 kJ/mol

CC1N[N:2]([CH2:3][NH2:4])C(N)=[N:1]1 → CC1N[N:2]=C(N)[NH:1]1.[CH2:3]=[NH:4] (fragmentation): broken N2–C3, N4–H5; formed N1–H5; activation energy 196 kJ/mol, ΔE = +98 kJ/mol

CC1NN(CN)C([NH2:2])=[N:1]1 → CC1NN(CN)C(=[NH:2])[NH:1]1 ([1,3] hydrogen shift): broken N2–H3; formed N1–H3; activation energy 237 kJ/mol, ΔE = +9 kJ/mol

CC1[N:1]=C(N)N(CN)[NH:2]1 → CC1[NH:1]C(N)=[N+](CN)[N-:2]1 (hydrogen shift): broken N2–H3; formed N1–H3; activation energy 249 kJ/mol, ΔE = +132 kJ/mol

NCN1N[CH:2]([CH3:1])[N:3]=C1N → NCN(N[CH:2]=[CH2:1])C(N)=[NH:3] (rearrangement): broken C1–H4, C2–N3; formed N3–H4; activation energy 361 kJ/mol, ΔE = +64 kJ/mol

CC#C[C@H](C)[C@@H:1]([NH2:2])[O:3]C → CC#CC(C)[CH:1]=[NH:2].C[OH:3] (loss of methanol): broken C1–O3, N2–H4; formed O3–H4; activation energy 246 kJ/mol, ΔE = +73 kJ/mol

CC#C[C@H:1](C)[C@H:2](OC)[NH2:3] → CC#C[CH2:1]C.CO[CH:2]=[NH:3] (fragmentation): broken C1–C2, N3–H4; formed C1–H4; activation energy 409 kJ/mol, ΔE = +48 kJ/mol